Computed reactions, easiest found (gas phase, no zero-point energy; reactants and products apart; closed-shell steps only; from a machine-learned potential)

reaction, reaction energy, barrier (eV)
CB(C)C(F)(Cl)C=S >> CB(C)S/C=C(/F)Cl  -0.81 ± 0.02  0.66 ± 0.02
CB(C)C(F)(Cl)C=S >> CB(Cl)C(C)(F)C=S  -1.19 ± 0.02  1.11 ± 0.02
CB(C)C(F)(Cl)C=S >> CB1S[C@@H](C)[C@]1(F)Cl  -1.13 ± 0.02  1.98 ± 0.02
CB(C)C(F)(Cl)C=S >> CB(C)[C@@]1(F)S[C@@H]1Cl  -0.12 ± 0.02  2.05 ± 0.09
CB(C)C(F)(Cl)C=S >> C[B-]12C[S+]1CC2(F)Cl  -0.64 ± 0.02  2.43 ± 0.02
CN/C=N/CCl >> C=NC(Cl)NC  0.41 ± 0.02  1.29 ± 0.02
CN/C=N/CCl >> C/N=C/NCCl  -0.01 ± 0.02  2.09 ± 0.02
CN/C=N/CCl >> CN(C=N)CCl  -0.11 ± 0.02  3.21 ± 0.02
CN/C=N/CCl >> CNC/N=C/Cl  0.48 ± 0.02  3.37 ± 0.02
O=CC(F)CF.O[C@@]12CC[C@@H]1C2 >> O[C@@H](O[C@@]12CC[C@@H]1C2)[C@H](F)CF  -0.72 ± 0.04  1.49 ± 0.04
O=CC(F)CF.O[C@@]12CC[C@@H]1C2 >> FCCF.O=CO[C@@]12CC[C@@H]1C2  -0.53 ± 0.04  3.10 ± 0.04
C#CC(=N)SBr.CNP(C)S >> C=C(SP(C)NC)C(=N)SBr  -1.62 ± 0.03  2.49 ± 0.09
C=C(CO)CP.ClPC1CC1 >> CC(CO)(CP)P(Cl)C1CC1  -1.20 ± 0.03  1.30 ± 0.03
C=C(CO)CP.ClPC1CC1 >> OCC(CP)CP(Cl)C1CC1  -1.23 ± 0.03  3.00 ± 0.03
C=C(CO)CP.ClPC1CC1 >> C=C(C)CP.OP(Cl)C1CC1  -1.27 ± 0.03  3.82 ± 0.09
CCOC(O)CSC >> CCO.CSCC=O  0.62 ± 0.02  2.02 ± 0.02
CCOC(O)CSC >> CCO/C=C/SC.O  0.84 ± 0.02  2.87 ± 0.02
CCOC(O)CSC >> C=C.CSCC(O)O  0.71 ± 0.02  3.04 ± 0.02
CCOC(O)CSC >> CCOC=O.CSC  0.06 ± 0.02  3.55 ± 0.03
CCOC(O)CSC >> C=COCC.CSO  1.59 ± 0.02  4.01 ± 0.09
C[C@@H]1C(=S)C[C@]1(C)O >> CC1=C(S)CC1(C)O  0.09 ± 0.02  2.30 ± 0.02
C[C@@H]1C(=S)C[C@]1(C)O >> CC1=CC(=S)C1C.O  0.51 ± 0.02  2.52 ± 0.02
C[C@@H]1C(=S)C[C@]1(C)O >> C[C@@H]1C(S)=C[C@]1(C)O  0.27 ± 0.02  2.55 ± 0.02
C[C@@H]1C(=S)C[C@]1(C)O >> CCC(=S)CC(C)=O  -0.66 ± 0.02  3.25 ± 0.03
CB(CO)[C@@](F)(P)C[C@@H](N)O >> CBCO.NC(O)CC(F)=P  1.39 ± 0.03  1.54 ± 0.03
CB(CO)[C@@](F)(P)C[C@@H](N)O >> CB(CO)C(F)(P)CC=O.N  0.58 ± 0.03  1.88 ± 0.03
CB(CO)[C@@](F)(P)C[C@@H](N)O >> CB(CO)C(F)(P)CC=N.O  0.79 ± 0.03  2.50 ± 0.03
CB(CO)[C@@](F)(P)C[C@@H](N)O >> CB(CO)C(F)(P)/C=C/N.O  0.65 ± 0.03  2.76 ± 0.03
CB(CO)[C@@](F)(P)C[C@@H](N)O >> CB(CO)C(F)(P)/C=C/O.N  0.91 ± 0.03  2.97 ± 0.03